Computed activation energies (electronic energies, gas phase; relative to separate molecules; ±0.6 kcal/mol)

FCC[N:2]=[CH2:1].NOCCC[SH:3] → NOCCC[S:3][CH2:1][NH:2]CCF (addition): broken S3–H4; formed C1–S3, N2–H4; barrier 32.5 kcal/mol

FCC[N:2]=[CH2:1].NOCCC[SH:3] → NOCCC[S:3][N:2](CCF)[CH3:1] (addition): broken S3–H4; formed C1–H4, N2–S3; barrier 73.2 kcal/mol

FCC[N:2]=[CH2:1].NOCC[CH2:3]S → NOCC[CH:3](S)[CH2:1][NH:2]CCF (addition): broken C3–H4; formed C1–C3, N2–H4; barrier 85.2 kcal/mol

COCCC(C=[CH2:1])=[O:2].O[NH2:3] → COCC/C(=C/[CH2:1][NH:3]O)[OH:2] (addition): broken N3–H4; formed C1–N3, O2–H4; barrier 18.3 kcal/mol

C(=[O:3])[OH:4].CC(=O)/C=C/[C:1](C)=[O:2] → CC(=O)/C=C/[C:1](C)([OH:2])[O:3]C=[O:4] (addition): broken O4–H5; formed C1–O3, O2–H5; barrier 12.2 kcal/mol

C(=[O:3])[OH:4].CC(=O)/[CH:1]=[CH:2]/C(C)=O → CC(=O)[CH:1]([CH2:2]C(C)=O)[O:3]C=[O:4] (addition): broken O4–H5; formed C1–O3, C2–H5; barrier 37.3 kcal/mol

CC(=O)/[CH:1]=C/C(C)=[O:2].O=[CH:3]O → CC(=O)[CH:1](/C=C(/C)[OH:2])[C:3](=O)O (addition): broken C3–H4; formed C1–C3, O2–H4; barrier 42.2 kcal/mol

CC(=O)/[CH:1]=C/C(C)=[O:2].O=[CH:3][OH:4] → CC(=O)[CH:1](/C=C(/C)[O:2][CH:3]=O)[OH:4] (two become one): broken C3–O4; formed C1–O4, O2–C3; barrier 52.9 kcal/mol